Addition, calculated (gas phase, electronic energies; relative to separate molecules; closed-shell steps only)

(barrier, reaction energy; kcal/mol)
C=CC=C.CC=N | C=C=CCNCC | 40.4 ± 0.5 | 2.9 ± 0.5
C=CCC=N.Cl | N=CCCCCl | 43.5 ± 0.4 | -20.5 ± 0.4
C=C(C)CC=N.F | CC(C)(F)CC=N | 38.4 ± 0.5 | -18.4 ± 0.5
C=[N+](C)[O-].COC(C)=N | C=[N+]([O-])CC(C)(N)OC | 36.9 ± 0.6 | -8.4 ± 0.6
C=CN(C)C.CC(=N)C(C)=O | C=C(OCCN(C)C)C(C)=N | 52.1 ± 0.8 | 2.1 ± 0.8
C=CC(Cl)PO.ClCC1=NCC1 | OP/C(Cl)=C/CC1(CCl)CCN1 | 28.8 ± 0.8 | -21.9 ± 0.8
N=CCCO.O=[N+]([O-])O | NC(CCO)O[N+](=O)[O-] | 2.0 ± 0.6 | -16.3 ± 0.6
C=CC=C.N=CCC1CO1 | C/C=C\C[C@@H]1O[C@@H]1CC=N | 56.2 ± 0.7 | -24.0 ± 0.7
C=CN(C)C.CC=N | C=CNCCN(C)C | 48.6 ± 0.6 | -10.6 ± 0.6
C1=CCC=C1.COC(C)=N | C=C(NC1C=CCC1)OC | 45.5 ± 0.7 | -2.0 ± 0.7
CC(=N)c1cccs1.N | CC(=N)[C@@H]1SC=C[C@H]1N | 64.0 ± 0.7 | 8.6 ± 0.6
N=CCC(F)(F)F.c1ccoc1 | FC(F)(F)C/C=N/C1CC=CO1 | 49.8 ± 0.8 | -7.8 ± 0.8
N=CCBr.P | NC(P)CBr | 35.5 ± 0.4 | -19.0 ± 0.3
CC#CC(C)=N.S | CC#CC(C)(N)S | 24.9 ± 0.5 | -11.0 ± 0.5
CC(=N)F.CO | COC(C)(N)F | 41.2 ± 0.5 | -16.9 ± 0.4
N#CCC=N.NO | N#CCC(N)ON | 40.4 ± 0.5 | -19.4 ± 0.5
NOC(F)C=O.O=CC(Cl)NO | NO/C(F)=C\O[C@@H](O)[C@@H](Cl)NO | 42.4 ± 0.8 | 0.8 ± 0.8
C=P.CC(=N)c1ccc(C)cc1 | CC(=N)C1(CP)C=C=C(C)C=C1 | 84.3 ± 0.9 | 54.9 ± 0.9
C=C/C=C\OC.COC(=O)C(C)=N | C=CC(COC)NC(=C)C(=O)OC | 45.5 ± 0.9 | -11.1 ± 0.9
CC(=N)CC#N.CCO | CCOC(C)(N)CC#N | 39.8 ± 0.6 | -16.6 ± 0.6
C=[N+]=[N-].N=CCC(F)F | C#[N+][N-]C(N)CC(F)F | 31.9 ± 0.7 | 3.2 ± 0.6
Br.N=CCc1ccc(N)cc1 | N=CC[C@@H]1C=CC(N)=C[C@H]1Br | 33.1 ± 0.8 | 12.3 ± 0.8
C=CC(Cl)PO.ClCC1=NCC1 | C=C[C@@H](Cl)P(O)[C@@]1(CCl)CCN1 | 34.8 ± 0.8 | -23.9 ± 0.8
N=CCO.Nc1ccccc1 | NC1(N/C=C\O)C=CC=CC1 | 49.0 ± 0.8 | 17.0 ± 0.8
C=P.CC(=N)OC(F)(F)F | C=C(NPC)OC(F)(F)F | 23.4 ± 0.7 | -23.2 ± 0.7